Lowest calculated barriers found (gas phase, no zero-point energy; reactants and products apart; closed-shell steps only; machine-learned potential)

Reactions of C=CN=C=CCC
→ C/C=C\C1=NC1C: activation energy 57.3 ± 0.5 kcal/mol   reaction energy 3.4 ± 0.5 kcal/mol
→ CCC1=CN=CC1: activation energy 65.7 ± 0.5 kcal/mol   reaction energy -29.0 ± 0.5 kcal/mol
→ C/C=N/C#CCC: activation energy 82.2 ± 0.5 kcal/mol   reaction energy 4.7 ± 0.5 kcal/mol  ([1,5] hydrogen shift)
Reactions of C=C(C(N)=O)C1(ON)CS1
→ C=C(C(=N)O)C1(ON)CS1: activation energy 45.8 ± 0.7 kcal/mol   reaction energy 11.8 ± 0.7 kcal/mol  ([1,3] hydrogen shift)
→ C/C(C(N)=O)=C1\CS1.N=O: activation energy 51.8 ± 0.7 kcal/mol   reaction energy 28.5 ± 2.1 kcal/mol
→ C/C(C(N)=O)=C(\C=S)ON: activation energy 60.4 ± 2.1 kcal/mol   reaction energy -2.4 ± 0.7 kcal/mol
Reactions of NCC(=C=O)C(=S)Br
→ C=N.O=C=C=C(S)Br: activation energy 44.7 ± 0.6 kcal/mol   reaction energy 45.2 ± 0.6 kcal/mol
→ N/C=C(/C=O)C(=S)Br: activation energy 47.2 ± 0.6 kcal/mol   reaction energy -12.5 ± 0.6 kcal/mol  ([1,3] hydrogen shift)
→ O=C1NCC1C(=S)Br: activation energy 66.2 ± 0.6 kcal/mol   reaction energy -5.8 ± 0.6 kcal/mol
→ O=C=C1CNC1(S)Br: activation energy 76.3 ± 2.1 kcal/mol   reaction energy 23.5 ± 0.6 kcal/mol
Reactions of CC[C@@]12C[C@]1(C#N)C2
→ C=C(C#N)C(=C)CC: activation energy 40.8 ± 0.6 kcal/mol   reaction energy -24.0 ± 0.6 kcal/mol
→ CCC1=CC(=C=N)C1: activation energy 103.5 ± 2.1 kcal/mol   reaction energy 12.6 ± 0.6 kcal/mol
Reactions of BP(C)C(C)NC(C)C
→ [BH3-]P(C)/C(C)=[NH+]\C(C)C: activation energy 17.4 ± 0.6 kcal/mol   reaction energy 4.4 ± 0.7 kcal/mol  ([1,3] hydrogen shift)
→ BCPC(C)NC(C)C: activation energy 31.6 ± 0.6 kcal/mol   reaction energy 4.6 ± 0.6 kcal/mol
Reactions of Nc1ccc(S)o1
→ NC(=O)/C=C\C=S: activation energy 43.3 ± 0.5 kcal/mol   reaction energy -2.1 ± 0.5 kcal/mol
→ N/C(O)=C/C=C=S: activation energy 58.5 ± 0.5 kcal/mol   reaction energy 22.3 ± 0.5 kcal/mol
→ NC1C=CC(=S)O1: activation energy 71.0 ± 0.5 kcal/mol   reaction energy -2.2 ± 0.5 kcal/mol  ([1,5] hydrogen shift)
→ N=C1C=CC(S)O1: activation energy 92.9 ± 0.5 kcal/mol   reaction energy 2.4 ± 0.5 kcal/mol  ([1,5] hydrogen shift)
Reactions of COCOC(C)=O.O=CO
→ COCOC(C)(O)OC=O: activation energy 16.4 ± 0.4 kcal/mol   reaction energy 3.6 ± 0.4 kcal/mol  (addition)
→ C=C(OCOC)OC(O)O: activation energy 47.7 ± 0.4 kcal/mol   reaction energy 30.6 ± 0.4 kcal/mol  (addition)
→ C.COCOC(=O)OC=O: activation energy 87.2 ± 0.4 kcal/mol   reaction energy 10.6 ± 0.4 kcal/mol
Reactions of CC1C=CCN1CO
→ C=O.CC1C=CCN1: activation energy 39.5 ± 0.6 kcal/mol   reaction energy 19.7 ± 0.6 kcal/mol  (loss of formaldehyde)
→ C[C@H]1C[C@H]2CN1CO2: activation energy 65.2 ± 0.6 kcal/mol   reaction energy -4.0 ± 0.6 kcal/mol
→ C[C@H]1C[C@@H]2CN1CO2: activation energy 65.3 ± 0.6 kcal/mol   reaction energy -2.9 ± 0.6 kcal/mol
→ C[C@H]1[C@H]2CCN1CO2: activation energy 65.4 ± 0.6 kcal/mol   reaction energy -3.4 ± 0.6 kcal/mol
→ C[C@]12C[C@H]1CN2CO: activation energy 68.8 ± 0.6 kcal/mol   reaction energy 30.2 ± 0.6 kcal/mol
→ C/C=C\C1CN1CO: activation energy 75.2 ± 2.1 kcal/mol   reaction energy 22.6 ± 0.6 kcal/mol  ([1,3] shift of a group)
Reactions of SC1=CCSC1
→ S=C1CCSC1: activation energy 53.0 ± 0.4 kcal/mol   reaction energy -1.3 ± 0.4 kcal/mol
→ C=C(S)C1CS1: activation energy 61.9 ± 0.4 kcal/mol   reaction energy 16.3 ± 0.4 kcal/mol  ([1,3] shift of a group)
→ C=C(S)CC=S: activation energy 66.6 ± 0.4 kcal/mol   reaction energy 18.4 ± 0.4 kcal/mol
→ S[C@]12CS[C@H]1C2: activation energy 72.7 ± 2.1 kcal/mol   reaction energy 26.4 ± 0.4 kcal/mol
→ CSCC=C=S: activation energy 77.3 ± 0.4 kcal/mol   reaction energy 20.5 ± 0.4 kcal/mol
→ SCC1=CCS1: activation energy 88.2 ± 0.4 kcal/mol   reaction energy 18.2 ± 0.4 kcal/mol
Reactions of CCCC(=O)OCB(O)O
→ CCCC1(O)OCB(O)O1: activation energy 51.4 ± 0.7 kcal/mol   reaction energy 13.3 ± 0.7 kcal/mol
→ CCCC(=O)OB(O)CO: activation energy 60.9 ± 0.7 kcal/mol   reaction energy 10.2 ± 0.7 kcal/mol
→ CCC=C=O.OCB(O)O: activation energy 81.3 ± 0.7 kcal/mol   reaction energy 42.0 ± 0.7 kcal/mol
→ CC/C=C(\O)OCB(O)O: activation energy 81.7 ± 0.7 kcal/mol   reaction energy 29.4 ± 0.7 kcal/mol  ([1,3] hydrogen shift)
→ CCC[C@]1(O)O[C@@H]1B(O)O: activation energy 83.8 ± 0.7 kcal/mol   reaction energy 28.7 ± 0.7 kcal/mol
→ CCC.O=C1OCB(O)O1: activation energy 97.0 ± 0.7 kcal/mol   reaction energy 13.1 ± 0.7 kcal/mol
→ CCC[C]O.O=CB(O)O: activation energy 104.3 ± 0.7 kcal/mol   reaction energy 87.8 ± 0.7 kcal/mol
Reactions of COC(=O)CN(C)C.N
→ CN(C)CC(N)=O.CO: activation energy 39.0 ± 0.6 kcal/mol   reaction energy -0.1 ± 0.6 kcal/mol
→ COC(N)(O)CN(C)C: activation energy 43.4 ± 0.6 kcal/mol   reaction energy 3.0 ± 0.6 kcal/mol  (addition)
Reactions of CN1CCOC1N
→ CN(C=N)CCO: activation energy 37.6 ± 0.5 kcal/mol   reaction energy 0.9 ± 0.5 kcal/mol
→ CN([C]N)CCO: activation energy 43.1 ± 0.5 kcal/mol   reaction energy 24.2 ± 0.5 kcal/mol
→ CNCCOC=N: activation energy 51.8 ± 0.5 kcal/mol   reaction energy 8.3 ± 0.5 kcal/mol
→ CN(C=O)CCN: activation energy 76.9 ± 0.5 kcal/mol   reaction energy -10.5 ± 0.5 kcal/mol
→ C[NH+]1C[CH-]OC1N: activation energy 79.7 ± 0.5 kcal/mol   reaction energy 69.8 ± 0.5 kcal/mol  (hydrogen shift)
→ C=CN(C)C(N)O: activation energy 85.9 ± 0.5 kcal/mol   reaction energy 5.5 ± 0.5 kcal/mol